Isomers by computed energy, eV (gas phase, no zero-point energy; best shapes found; ±0.03 eV)

| isomer | energy |
|---|---|
| C=C(C)C(=S)/C=C(/N)C=O | 0.00 |
| C=C(C)C1=C[C@]2(N)O[C@@H]2S1 | 0.26 |
| CC1=C2S[C@H]3O[C@@]3(N)[C@H]2C1 | 0.95 |
| CC1=C2C=C(N)OC(C1)S2 | 1.20 |

---

| isomer | energy |
|---|---|
| COC=C=C(C=N)C(C)=O | 0.00 |
| CC1=C(C=N)C2(COC2)O1 | 0.48 |
| CO/C=C1/OC(C)=C1C=N | 0.54 |

---

| isomer | energy |
|---|---|
| C=C(CCO)CC(C=O)SC | 0.00 |
| CS/C=C/OCC1CCOC1 | 0.47 |
| C=C(CCO)CO/C=C/SC | 0.81 |

---

| isomer | energy |
|---|---|
| CC(=O)C1=CSC1 | 0.00 |
| C=C(C=S)C(C)=O | 0.06 |
| C=C(O)C1=CSC1 | 0.51 |
| CC1=C(C=S)CO1 | 0.85 |
| CC1=C2CSC2O1 | 1.95 |